Retro-[2+2] cycloaddition, calculated (gas phase, electronic energies; closed-shell steps only; from a machine-learned potential)

(barrier; kJ/mol)
C[C@H]1CC[C@@H]1CCl>>C/C=C/CCl.C=C  289 ± 9
CC(C)C1(F)CCO1>>C=C.CC(C)C(=O)F  253 ± 2
N#CC1(O)COC1=S>>C=C(O)C#N.O=C=S  168 ± 2
CC(=O)CN1COC1F>>C=NCC(C)=O.O=CF  159 ± 3
C=CC1(C)COC1(C)C>>C=CC(=C)C.CC(C)=O  259 ± 2
CC#CN1COC1>>C=NC#CC.C=O  177 ± 2
COC(C)(C)C1=C(O)C(=O)S1>>COC(C)(C)C#CO.O=C=S  240 ± 3
CC(C)C1(C)COC1=N>>C=C(C)C(C)C.N=C=O  226 ± 3
CC1(C(=N)C=S)NOC1=O>>CC(=N)C(=N)C=S.O=C=O  139 ± 3
CC(=O)CN1COC1F>>C=O.CC(=O)C/N=C\F  196 ± 3